Lowest calculated barriers found (gas phase, electronic energies; reactants and products apart)

reaction, reaction energy, barrier (kcal/mol)
C=NCC1=C(Br)CC1CC>>C=NC/C(=C\CC)C(=C)Br  -3.2 ± 0.7  34.5 ± 0.7
C=NCC1=C(Br)CC1CC>>C#N.C=C1[C@H](CC)C[C@H]1Br  1.3 ± 0.7  46.1 ± 0.7
C=NCC1=C(Br)CC1CC>>C=[NH+][CH-]C1=C(Br)CC1CC  18.9 ± 0.7  67.4 ± 0.7
C=NCC1=C(Br)CC1CC>>CC[C@H]1C[C@]2(Br)CN=C[C@H]12  -25.0 ± 0.7  67.8 ± 0.7
C=CCNNC.O[C@H]1C=C[C@@H]1S>>CNN/C=C/C[C@@H]1C[C@H](O)[C@H]1S  -35.3 ± 0.8  32.5 ± 0.8
C=CCNNC.O[C@H]1C=C[C@@H]1S>>CNNCCC[C@H]1C=C(S)[C@H]1O  -26.4 ± 0.8  33.7 ± 0.8
CC1=C2OC(C1)C2=C=O>>C[C@]12[C]O[C@H](C1)C2=C=O  -31.5 ± 2.0  3.4 ± 2.0
CC1=C2OC(C1)C2=C=O>>CC(=C=C=C=O)CC=O  -75.1 ± 2.0  16.5 ± 2.1
CC1=C2OC(C1)C2=C=O>>C=C1[C]OC(C=C=O)C1  -55.1 ± 2.0  41.2 ± 2.0
B1COCCN1.CN1C(=O)C1=S>>CN(B1COCCN1)C(=O)C=S  -68.7 ± 0.8  27.1 ± 0.8